Computed barriers for different R in [R]c1ccco1 with formonitrile oxide ([3+2] cycloaddition) (gas phase, electronic energies; relative to separate molecules; lowest routes found; ±0.7 kcal/mol)

R = mercapto: C#[N+][O-].Sc1ccco1 → SC1=C[C@H]2ON=C[C@H]2O1

| R | barrier (kcal/mol) | reaction energy (kcal/mol) |
|---|---|---|
| methylthio | 16.0 | -30.2 |
| ethynyl | 15.7 | -28.4 |
| propargyl | 16.4 | -31.0 |
| silyl | 16.1 | -28.4 |
| 2-oxopropyl | 17.2 | -30.4 |
| methyl | 15.2 | -31.2 |
| mercapto | 16.6 | -30.1 |